Calculated reactions, lowest barriers found (gas phase, no zero-point energy; relative to separate molecules; ±0.8 kcal/mol)

reaction, reaction energy, barrier (kcal/mol)
C1=C2CN2OC1.C=C=COCCl>>ClCOC#CC[C@H]1CON2C[C@H]12  -51.2  20.7